Calculated relative energies of isomers, kcal/mol (gas phase, no zero-point energy; best shapes found)

C=C(C)C(C)(C)C(C)(F)F < C[C@H]1CC[C@@]1(C)C(C)(F)F < C=C(CCCC)C(C)(F)F < C/C(F)=C(/C)CCC(C)F
0.0, 3.0 ± 0.7, 3.1 ± 0.7, 6.0 ± 0.7

---

NCC1(O)C=COC1 < C=COCC(=O)CN < CO/C=C\C(=O)CN < C=CO/C=C(\O)CN
0.0, 8.3 ± 0.6, 8.5 ± 0.6, 17.4 ± 0.6

---

C=C(C)C(C)(Cl)C(=C)C=O < C=CC1C/C(=C(\C)Cl)CO1 < C=C=COC/C(C)=C(/C)Cl
0.0, 0.5 ± 0.7, 31.9 ± 0.7

---

C=C/C(OCF)=C(\C)Cl < C=C[C-](/[O+]=C/F)C(C)Cl < C=C[C-](/[O+]=C\F)C(C)Cl
0.0, 46.3 ± 2.1, 47.3 ± 2.1

---

CC(=O)C/C=C\[SiH2]N < C=C(C)O/C=C\[SiH2]N < C[C@]12C[C@@H]([SiH2]N)[C@H]1O2
0.0, 16.5 ± 0.6, 29.5 ± 0.6

---

CCC1(C)CNC=C1C < C=N/C=C(/C)C(C)CC < CC[C@]1(C)C=[NH+][CH-][C@H]1C < C=[NH+][CH-]/C(C)=C(/C)CC
0.0, 13.3 ± 0.6, 33.1 ± 0.6, 42.2 ± 0.6